Calculated barriers (gas phase, no zero-point energy; relative to separate molecules; from a machine-learned potential)

Reactant: BN1C=C(F)C=C(S)C1
Product: B/N=C\C(F)=C/C(=C)S
Barrier: 43 ± 1 kcal/mol

Reactant: BN1C=C(F)C=C(S)C1
Product: FC1=CC2([BH2-][SH+]2)CN=C1
Barrier: 49 ± 1 kcal/mol

Reactant: BN1C=C(F)C=C(S)C1
Product: BN1C=C(S)C=C(F)C1
Barrier: 50 ± 1 kcal/mol

Reactant: BN1C=C(F)C=C(S)C1
Product: BN1C=C(S)[C@H]2[C@H](F)[C@H]21
Barrier: 58 ± 1 kcal/mol

Reactant: BN1C=C(F)C=C(S)C1
Product: FC1=C[C@H](S)CN2B[C@@H]12
Barrier: 63 ± 1 kcal/mol

Reactant: BN1C=C(F)C=C(S)C1
Product: BN1[C@H]2[C@H](S)C=C(F)[C@H]21
Barrier: 74 ± 1 kcal/mol

Reactant: C=C1CC12CO2.C=CCPNO
Product: ONP/C=C/CC[C@H]1C[C@]12CO2
Barrier: 32 ± 1 kcal/mol

Reactant: C=C1CC12CO2.C=CCPNO
Product: ONPCCCCC1=CC12CO2
Barrier: 42 ± 1 kcal/mol

Reactant: C=C1CC12CO2.C=CCPNO
Product: C=CCPN(O)[C@]1(C)C[C@@]12CO2
Barrier: 43 ± 1 kcal/mol

Reactant: C=C1CC12CO2.C=CCPNO
Product: C=CCPN(O)[C@]1(C)C[C@]12CO2
Barrier: 48 ± 1 kcal/mol

Reactant: C=C1CC12CO2.C=CCPNO
Product: C=CCPNOC[C@H]1C[C@@]12CO2
Barrier: 51 ± 1 kcal/mol

Reactant: C#C[C@H]1[C@H]2OC[C@@]12C
Product: C#CC(C=O)C(=C)C
Barrier: 42 ± 2 kcal/mol

Reactant: C#C[C@H]1[C@H]2OC[C@@]12C
Product: C=C=CC1OC=C1C
Barrier: 49 ± 1 kcal/mol

Reactant: C#C[C@H]1[C@H]2OC[C@@]12C
Product: C=C=CC1OCC1=C
Barrier: 52 ± 1 kcal/mol

Reactant: NC1=C(S)C1.S=CCC1=CC1
Product: N=C1C[C@]1(S)[C@H](S)CC1=CC1
Barrier: 5 ± 1 kcal/mol

Reactant: NC1=C(S)C1.S=CCC1=CC1
Product: N[C@]1([C@@H]2C[C@H]2CC=S)CC1=S
Barrier: 14 ± 1 kcal/mol

Reactant: NC1=C(S)C1.S=CCC1=CC1
Product: N=C1CC1(S)SCCC1=CC1
Barrier: 16 ± 1 kcal/mol

Reactant: COC#CS.O=C1N2CC12Br
Product: COC(=C=S)[C@]1(O)N2C[C@@]21Br
Barrier: 20 ± 1 kcal/mol

Reactant: COC#CS.O=C1N2CC12Br
Product: COC1=C(S)C(=O)C2(Br)CN12
Barrier: 24 ± 1 kcal/mol

Reactant: O=C=C(OC=O)C1CC1
Product: O=COC1=CCCC1=O
Barrier: 46 ± 1 kcal/mol

Reactant: O=C=C(OC=O)C1CC1
Product: C=CCC(=C=O)OC=O
Barrier: 64 ± 2 kcal/mol

Reactant: O=C=C(OC=O)C1CC1
Product: O=C1OCOC1=C1CC1
Barrier: 70 ± 1 kcal/mol

Reactant: O=C=C(OC=O)C1CC1
Product: O=C=O.OC#CC1CC1
Barrier: 72 ± 1 kcal/mol

Reactant: O=C=C(OC=O)C1CC1
Product: O=C=C=CCCOC=O
Barrier: 80 ± 1 kcal/mol

Reactant: CCC1=NC(CC)C(Cl)=C1
Product: CCC1=CC(Cl)C(CC)=N1
Barrier: 33 ± 1 kcal/mol

Reactant: CCC1=NC(CC)C(Cl)=C1
Product: CCc1cc(Cl)c(CC)[nH]1
Barrier: 37 ± 1 kcal/mol

Reactant: CCC1=NC(CC)C(Cl)=C1
Product: CCC1=CC(Cl)(CC)C=N1
Barrier: 44 ± 1 kcal/mol

Reactant: CCC1=NC(CC)C(Cl)=C1
Product: CCc1cc(Cl)cn1CC
Barrier: 57 ± 1 kcal/mol

Reactant: NOC1CNC1.O=CNC(=S)S
Product: NOC1CNC1.O=CN=C=S.S
Barrier: 39 ± 1 kcal/mol